Calculated reaction energies (gas phase, electronic energies; reactants and products apart; closed-shell steps only)

**CS[C@H](S)[C@@H]1NC1=O**

| product | reaction energy (kcal/mol) |
|---|---|
| CSC(S)C=N.[C-]#[O+] | -14.7 ± 0.6 |
| CS.O=C1NC1C=S | +19.2 ± 0.6 |
| CS[C@@H]1S[C@@]2(O)N[C@@H]12 | +5.5 ± 0.6 |
| CSC(S)CN=C=O | -34.2 ± 0.6 |
| CSC(S)/C=N\C=O | -17.0 ± 0.6 |

**NCC1(Br)CC1=O**

| product | reaction energy (kcal/mol) |
|---|---|
| C=C(CN)C(=O)Br | -31.4 ± 0.5 |
| CC(=O)/C(Br)=C/N | -38.2 ± 0.5 |
| C=N.OC1=C(Br)C1 | +47.2 ± 0.5 |
| Br.NCC1=CC1=O | +19.2 ± 0.5 |

**CC[C@H]1NC=N[C@H]1C**

| product | reaction energy (kcal/mol) |
|---|---|
| CCC/C(C)=N\C=N | +10.8 ± 0.6 |
| C[C@@H]1N[C@@H]2CC[C@H]1N2 | +4.6 ± 0.6 |
| C.CCC1C=NC=N1 | +15.9 ± 0.6 |
| C/C=C/C(C)NC=N | +12.1 ± 0.6 |
| C=NC(C)C(=N)CC | +18.6 ± 0.6 |

**BrC1CNSC1.C=CSCS**

| product | reaction energy (kcal/mol) |
|---|---|
| C[C@H](SCS)N1C[C@H](Br)CS1 | -19.6 ± 0.8 |
| SCSCCN1CC(Br)CS1 | -17.0 ± 0.8 |
| SCS[C@H](Br)C[C@H]1CNSC1 | -23.4 ± 0.8 |

**CCC1=C(C#N)C(F)C1(C)C**

| product | reaction energy (kcal/mol) |
|---|---|
| CCC(=C(C)C)/C(C#N)=C/F | +0.7 ± 0.8 |

**C#CC(Br)(C=C)CP**

| product | reaction energy (kcal/mol) |
|---|---|
| Br.C#C/C(C=C)=C\P | +10.2 ± 0.6 |
| C#C[C@]1(Br)CP[C@H]1C | -9.0 ± 0.6 |
| C=CC1=C(Br)CPC1 | -45.4 ± 0.6 |
| C#C.C=C=C(Br)CP | +36.0 ± 0.6 |

**C#C[C@](Cl)(NC)[C@]1(Br)CC1=C**

| product | reaction energy (kcal/mol) |
|---|---|
| C#C/C(=N/C)C1(Br)CC1=C.Cl | +11.8 ± 0.8 |
| C=C1C=C1Br.C=C=C(Cl)NC | +41.4 ± 0.8 |
| CNC1=C(Cl)CC=C2CC21Br | -31.4 ± 0.8 |

**C#CC=C=C=C.[OH+]=C1[BH-]2OC21**

| product | reaction energy (kcal/mol) |
|---|---|
| C#CC1C#CC[BH-]2OC1C2=[OH+] | -12.5 ± 0.8 |

**C#CPCC12N=S1N2.O[C@]12C[C@H]1N2**

| product | reaction energy (kcal/mol) |
|---|---|
| C(=C\PCC12N=S1N2)/OC12CC1N2 | -27.6 ± 0.9 |

**C=N/C(F)=N\C(C)C(=C)O**

| product | reaction energy (kcal/mol) |
|---|---|
| CC1N=C(F)NCCC1=O | -28.0 ± 0.7 |
| C=N/C(F)=[NH+]\C(C)C(=C)[O-] | +43.4 ± 2.1 |
| C=N[C@]1(F)C[C@]2(O)[C@@H](C)N21 | +18.1 ± 0.7 |

**BC(/C=C\Cl)CCl**

| product | reaction energy (kcal/mol) |
|---|---|
| BCl.C=C/C=C\Cl | -7.9 ± 0.5 |
| B.Cl/C=C\C=C/Cl | +29.6 ± 0.5 |
| B.Cl/C=C\C=C\Cl | +30.3 ± 0.5 |
| Cl/C=C\BCCCl | -13.9 ± 0.5 |
| BC(CCl)C(=C)Cl | -1.7 ± 0.5 |

**C=C=C(N=C)C(C)=C=S**

| product | reaction energy (kcal/mol) |
|---|---|
| C=NC1=C(C)C(=S)C1=C | -19.8 ± 0.6 |
| C#C/C(=N\C)C(C)=C=S | -4.2 ± 0.6 |
| C#C/C(N=C)=C(/C)C=S | -7.3 ± 0.6 |
| C#CC1(N=C)C(C)=C1S | +25.7 ± 0.6 |